Calculated reaction path (gas phase, electronic energies; machine-learned potential, ±3 kJ/mol)

CC(=O)O/N=C/Br → CC(=O)O.N#CBr (loss of acetic acid)

Start (Å)
C 1.832 0.780 -0.575
C 0.617 -0.022 -0.215
O 0.558 -1.219 -0.146
O -0.407 0.849 0.024
N -1.719 0.466 0.397
C -1.997 -0.766 0.528
Br -3.770 -1.136 1.023
H 2.108 1.417 0.262
H 2.643 0.102 -0.814
H 1.611 1.423 -1.424
H -1.361 -1.621 0.395

Saddle point (Å), 133 kJ/mol above the start
C 1.858 0.630 -0.576
C 0.495 0.150 -0.192
O 0.304 -1.105 -0.076
O -0.391 1.031 -0.002
N -2.062 0.550 0.479
C -2.075 -0.687 0.546
Br -3.772 -1.354 1.042
H 2.263 1.230 0.235
H 2.503 -0.221 -0.770
H 1.782 1.261 -1.457
H -0.788 -1.211 0.225

Product (Å), -162 kJ/mol from the start
C 2.185 0.940 -0.668
C 0.743 0.602 -0.433
O 0.608 -0.601 0.145
O -0.191 1.305 -0.725
N -2.177 -1.317 0.705
C -3.301 -1.393 0.966
Br -5.034 -1.513 1.368
H 2.743 0.850 0.262
H 2.611 0.229 -1.375
H 2.265 1.947 -1.061
H -0.341 -0.774 0.270

Bond lengths, start to saddle to product (Å; atoms in order): O4-N5 1.42, 1.80, 3.59; C6-H11 1.07, 1.43, 3.10; O3-H11 2.03, 1.14, 0.97


C=NOC(=O)CNC(C)=O → C#N.CC(=O)NCC(=O)O (loss of hydrogen cyanide)

Start (Å)
C -0.371 0.391 0.017
C -0.191 -0.824 0.891
O 0.639 -1.669 0.740
O -1.129 -0.793 1.875
N -1.051 -1.916 2.739
C -1.945 -1.793 3.633
N 0.611 0.350 -1.028
C 0.680 1.348 -1.945
C 1.759 1.206 -2.988
O -0.094 2.289 -1.922
H -1.385 0.401 -0.384
H -0.270 1.292 0.626
H -2.622 -0.948 3.681
H -1.993 -2.590 4.359
H 1.261 -0.416 -1.022
H 1.288 1.079 -3.960
H 2.336 2.127 -3.015
H 2.423 0.365 -2.800

Saddle point (Å), 150 kJ/mol above the start
C -0.908 0.438 -0.168
C -0.970 -0.773 0.729
O 0.117 -1.306 1.121
O -2.114 -1.182 1.069
N -2.194 -1.917 2.825
C -1.048 -2.162 3.161
N 0.407 0.587 -0.728
C 0.607 1.343 -1.839
C 2.023 1.388 -2.355
O -0.303 1.948 -2.375
H -1.647 0.331 -0.961
H -1.207 1.306 0.424
H -0.230 -1.867 2.252
H -0.839 -2.567 4.145
H 1.160 0.075 -0.303
H 2.012 1.123 -3.409
H 2.389 2.409 -2.271
H 2.695 0.721 -1.820

Product (Å), -154 kJ/mol from the start
C -1.129 0.426 -0.718
C -1.367 -0.385 0.532
O -0.244 -0.917 1.036
O -2.458 -0.544 1.010
N -0.626 -2.499 3.415
C -0.858 -3.112 4.362
N 0.271 0.604 -1.014
C 0.664 1.457 -1.990
C 2.154 1.585 -2.188
O -0.140 2.082 -2.660
H -1.647 -0.077 -1.537
H -1.620 1.390 -0.593
H -0.473 -1.432 1.833
H -1.074 -3.678 5.238
H 0.941 0.100 -0.464
H 2.394 1.299 -3.209
H 2.430 2.628 -2.059
H 2.729 0.971 -1.498

Bond lengths, start to saddle to product (Å; atoms in order): O4-N5 1.42, 1.91, 3.60; C6-H13 1.08, 1.26, 3.06; O3-H13 4.45, 1.31, 0.98


C[Si](C)(C)CC(F)S(C)(=O)=O → C=CS(C)(=O)=O.C[Si](C)(C)F

Start (Å)
C -0.291 -0.470 -0.043
C -0.483 0.367 -1.278
F 0.718 0.575 -1.922
Si 1.100 0.152 1.087
C 2.751 -0.398 0.429
C 0.796 -0.595 2.771
C 1.000 2.014 1.181
S -1.536 -0.415 -2.539
C -3.086 -0.563 -1.705
O -1.031 -1.732 -2.790
O -1.697 0.522 -3.610
H -1.219 -0.461 0.536
H -0.095 -1.505 -0.336
H -0.925 1.343 -1.071
H 3.558 -0.082 1.092
H 2.794 -1.485 0.349
H 2.938 0.017 -0.561
H 0.784 -1.684 2.721
H -0.158 -0.267 3.185
H 1.580 -0.305 3.471
H 0.022 2.346 1.534
H 1.186 2.472 0.209
H 1.746 2.401 1.877
H -3.406 0.415 -1.353
H -3.002 -1.279 -0.894
H -3.778 -0.928 -2.462

Saddle point (Å), 173 kJ/mol above the start
C -0.958 -0.238 0.567
C -1.139 0.371 -0.664
F 0.553 0.785 -1.090
Si 1.147 0.369 0.682
C 2.650 -0.399 -0.115
C 1.164 -0.508 2.367
C 1.219 2.182 1.113
S -1.388 -0.623 -2.135
C -3.115 -0.959 -1.962
O -0.663 -1.844 -1.964
O -1.213 0.190 -3.295
H -1.343 0.262 1.444
H -0.917 -1.320 0.594
H -1.523 1.378 -0.763
H 3.453 -0.510 0.615
H 2.398 -1.396 -0.481
H 3.005 0.179 -0.965
H 1.056 -1.589 2.268
H 0.391 -0.147 3.045
H 2.136 -0.316 2.831
H 0.242 2.541 1.441
H 1.528 2.784 0.262
H 1.913 2.348 1.937
H -3.658 -0.018 -1.929
H -3.284 -1.552 -1.069
H -3.392 -1.515 -2.855

Product (Å), -124 kJ/mol from the start
C -2.254 -0.007 0.840
C -2.291 -0.223 -0.470
F 0.120 2.050 0.740
Si 1.560 1.339 0.658
C 1.928 1.013 -1.126
C 1.463 -0.225 1.648
C 2.781 2.525 1.399
S -1.529 -1.649 -1.148
C -2.876 -2.579 -1.810
O -0.946 -2.411 -0.081
O -0.717 -1.216 -2.250
H -2.642 0.909 1.261
H -1.811 -0.738 1.503
H -2.686 0.476 -1.193
H 2.913 0.555 -1.231
H 1.196 0.338 -1.571
H 1.931 1.942 -1.698
H 0.777 -0.946 1.201
H 1.135 -0.020 2.668
H 2.445 -0.697 1.706
H 2.521 2.766 2.430
H 2.818 3.457 0.834
H 3.784 2.096 1.398
H -3.408 -1.968 -2.533
H -3.524 -2.893 -0.998
H -2.428 -3.439 -2.302

Bond lengths, start to saddle to product (Å; atoms in order): C1-Si4 1.90, 2.19, 4.05; C2-F3 1.38, 1.79, 3.53; F3-Si4 3.06, 1.92, 1.61